[4+2] cycloaddition, calculated (electronic energies, gas phase; relative to separate molecules; closed-shell steps only)

reaction energy, barrier in kcal/mol
C#CCC=C=O.C=C/C=C/OC → C#CC[C@@H]1C(=O)CC=C[C@H]1OC: -45 ± 1, 22 ± 1
C=C(F)N=C=O.O=C1NNN1 → O=C1N=C(F)CC2(NNN2)O1: -10 ± 1, 34 ± 1
C=C(F)N=C=O.O=C1NNN1 → O=C1N=C(F)COC12NNN2: +6 ± 1, 61 ± 1
COCC=C=O.Nc1ccccc1 → COC[C@@H]1C(=O)[C@H]2C=C[C@]1(N)C=C2: -1 ± 1, 45 ± 1
C=C/C=C/OC.CC(=C=O)c1ccncc1 → CO[C@@H]1C=CCC(=O)[C@]1(C)c1ccncc1: -39 ± 1, 21 ± 1
C=C(C)C(C)=C=O.c1cc[nH]c1 → CC(=C=O)[C@@]1(C)C[C@H]2C=C[C@@H]1N2: +1 ± 1, 33 ± 1
CC(=C=O)CF.Nc1ccccc1 → C[C@@]1(CF)C(=O)[C@H]2C=C[C@]1(N)C=C2: -2 ± 1, 38 ± 1
C#CCC=C=O.C=C/C=C/OC → COC1C=CCC=C1CC=C=O: -55 ± 1, 27 ± 1
Nc1ccccc1.O=C=CCC1CC1 → NC1=C[C@@H]2C=C[C@H]1C(=O)[C@@H]2CC1CC1: -6 ± 1, 40 ± 2
CSCC=C=O.c1ccoc1 → CSC[C@@H]1C(=O)[C@H]2C=C[C@@H]1O2: -15 ± 1, 31 ± 1
N#CCCC=C=O.c1cc[nH]c1 → N#CCC/C=C1/O[C@@H]2C=C[C@H]1N2: +10 ± 1, 22 ± 1
C=CC(=C)OC.CCCC=C=O → CCCC1CC(OC)=CCC1=O: -49 ± 1, 33 ± 2
C1=CCC=C1.CC(=C=O)C1CCC1 → C[C@@]1(C2CCC2)C(=O)[C@H]2C=C[C@@H]1C2: -33 ± 1, 27 ± 1
CC(=C=O)C1CC1.c1cc[nH]c1 → C[C@@]1(C2CC2)C(=O)[C@@H]2C=C[C@H]1N2: -8 ± 1, 38 ± 1
CC(=C=O)C(N)=O.c1c[nH]cn1 → C[C@@]1(C(N)=O)C(=O)[C@@H]2N=C[C@H]1N2: -8 ± 1, 34 ± 1